Isomers, calculated energies in kJ/mol (gas phase, no zero-point energy; best shapes found; ±2 kJ/mol)

| isomer | energy |
|---|---|
| CC(=S)OS(=O)O | 0 |
| CC1OS(=O)OS1 | 56 |
| CC1OSOS1=O | 128 |
| O=S1CC(SO)O1 | 130 |